Computed reactions, easiest found (gas phase, electronic energies; relative to separate molecules; products apart, ions in contact; closed-shell steps only; from a machine-learned potential, ±2 kJ/mol)

From P[C@@]12C[C@@]1(Cl)O2

| product | reaction energy (kJ/mol) | barrier (kJ/mol) |
|---|---|---|
| C=C(P)C(=O)Cl | -274 | 55 |
| C=C(Cl)C(=O)P | -233 | 93 |

* * *

From CCC(S)CS.NC1=NN1

| product | reaction energy (kJ/mol) | barrier (kJ/mol) |
|---|---|---|
| CCC(S)CSNC(=N)N | -271 | 56 |

* * *

From C/C(N)=C\O.O=C(S)OCBr

| product | reaction energy (kJ/mol) | barrier (kJ/mol) |
|---|---|---|
| CC(=[NH2+])CO.O=C([S-])OCBr | -52 | 17 |
| C[C@@](N)(C=O)[C@](O)(S)OCBr | -39 | 110 |
| C/C(N)=C\OC(=O)S.OCBr | -15 | 185 |
| C[C@@](N)(C=O)O[C@H](S)OCBr | -5 | 213 |

* * *

From O=C1N=C2C=CC2O1

| product | reaction energy (kJ/mol) | barrier (kJ/mol) |
|---|---|---|
| O=C=NC1(C=O)C=C1 | 16 | 127 |
| O=C=NC1=C[C@@H]2O[C@H]12 | 90 | 152 |
| O=C=NC1=CC1C=O | 32 | 157 |
| O=C1N=C=CC=CO1 | 3 | 158 |
| O=C=NC1C=CC1=O | -85 | 240 |

* * *

From C/C=C(\Cl)C(C)N

| product | reaction energy (kJ/mol) | barrier (kJ/mol) |
|---|---|---|
| CC=C=C(C)N.Cl | 122 | 286 |
| C=C/C(Cl)=C/C.N | 62 | 305 |
| CC[C@@]1(Cl)N[C@H]1C | 43 | 340 |

* * *

From C[C@@H]1C[C@](C)(Br)[C@H]1N

| product | reaction energy (kJ/mol) | barrier (kJ/mol) |
|---|---|---|
| Br.CC1=C(N)C(C)C1 | 90 | 215 |
| Br.C=C1C[C@@H](C)[C@@H]1N | 112 | 219 |
| C[C@H](Br)C[C@@H](C)C=N | -16 | 373 |
| CCCC(C)(Br)C=N | -14 | 376 |

* * *

From NN=C=C=O.[C-]#[N+]C(=P)C#C

| product | reaction energy (kJ/mol) | barrier (kJ/mol) |
|---|---|---|
| [C-]#[N+]C(=P)C(=C)C(=C=O)N=N | -229 | 97 |
| [C-]#[N+]/C(C#C)=P/C(C=O)=N/N | -208 | 158 |

* * *

From NC(P)(Cl)C#CCO

| product | reaction energy (kJ/mol) | barrier (kJ/mol) |
|---|---|---|
| Cl.N=C(P)C#CCO | 46 | 98 |
| Cl.NC(=P)C#CCO | 22 | 203 |